Loss of carbon monoxide, calculated reaction energy and barrier (electronic energies, gas phase; products apart; closed-shell steps only; from a machine-learned potential)

reaction energy, barrier in kcal/mol
C=C=C(C=O)CCF | C=C=CCCF.[C-]#[O+] | 6.0 ± 0.6 | 80.3 ± 0.6
C[Si](C)(C)C(=O)C1CO1 | C=CO[Si](C)(C)C.[C-]#[O+] | -40.7 ± 0.6 | 53.7 ± 0.8
NC(O)C#COC(=O)C=O | NC(O)C#CO[C]O.[C-]#[O+] | 39.3 ± 0.7 | 62.6 ± 0.7
O=CC(=O)C1CO1 | O[C]C1CO1.[C-]#[O+] | 46.0 ± 0.3 | 60.6 ± 0.3
C[C@@H]1C[C@H]1NC=O | C[C@@H]1C[C@H]1N.[C-]#[O+] | 14.1 ± 0.5 | 85.7 ± 0.5
CCCSC(=O)F | CCCSF.[C-]#[O+] | 32.9 ± 0.5 | 81.9 ± 0.5
O=CS[C@@H]1CO[C@H]1F | F[C@@H]1OC[C@H]1S.[C-]#[O+] | 5.5 ± 0.6 | 60.0 ± 0.6
O=CC(=O)C1CO1 | O=CC1CO1.[C-]#[O+] | -2.0 ± 0.3 | 55.8 ± 0.3
NC(=C=O)C1CC1 | CCC=C=N.[C-]#[O+] | -10.1 ± 0.5 | 74.5 ± 0.5
NC(=C=O)C1CC1 | N=CC1CC1.[C-]#[O+] | -10.6 ± 0.5 | 72.7 ± 0.5
N#CC(=O)C1CO1 | N#CCC=O.[C-]#[O+] | -27.1 ± 0.5 | 63.9 ± 0.5